Loss of ethylene, calculated (gas phase, no zero-point energy; products apart; closed-shell steps only)

(barrier, reaction energy; kJ/mol)
- CCO/C=C/Cl → C=C.O=CCCl: 208 ± 2, 46 ± 2
- C=C1OCCN(CC)C1=S → C=C.C=C1OCCN=C1S: 240 ± 3, 134 ± 3
- CCC(C)C1=CCC1=O → C/C=C1/CCC1=O.C=C: 245 ± 2, 106 ± 2
- C#CC(O)(Cl)CC → C=C.C=C=C(O)Cl: 262 ± 2, 131 ± 2
- CCOC(C)OC#CS → C=C.CC(O)OC#CS: 286 ± 3, 75 ± 3
- CCC(=S)CSCC[SiH3] → C=C.[SiH3]CCSCC=S: 309 ± 9, 129 ± 3